Calculated reaction energies (gas phase, no zero-point energy; reactants and products apart; closed-shell steps only; from a machine-learned potential)

reaction, reaction energy (kcal/mol)
N=C=C1ONC2=C1C2O>>N=C1/C(=C(\[O-])C#[NH+])C1O  -36.7 ± 0.7
O=C1C[C@@]2(S)CC[C@@]12Br>>OC1=C(Br)CCC(=S)C1  -22.7 ± 0.6
O=C1C[C@@]2(S)CC[C@@]12Br>>C=C(S)CC(=O)C(=C)Br  -3.0 ± 0.6
O=C1C[C@@]2(S)CC[C@@]12Br>>CCC1(Br)C(=O)CC1=S  -5.2 ± 0.6
O=C1C[C@@]2(S)CC[C@@]12Br>>CC(=O)C1(Br)CCC1=S  -8.0 ± 0.6
CNCN1CC(Cl)=C1N=S>>C=C(Cl)/C(N=S)=N/CNC  -9.6 ± 2.1
CNCN1CC(Cl)=C1N=S>>C=C(Cl)C12N=S1N2CNC  -24.4 ± 2.1
CNCN1CC(Cl)=C1N=S>>CNCN1CC1(Cl)C#[N+][S-]  -5.6 ± 2.1
CNCN1CC(Cl)=C1N=S>>CN1CN2CC(Cl)C2=NS1  -36.9 ± 2.1
CNCN1CC(Cl)=C1N=S>>CNCN1C=C(Cl)/C1=N/S  -11.6 ± 2.1
N#C[C@@H]1NC[C@H]1F>>C=N.N#C/C=C\F  14.2 ± 0.5
N#C[C@@H]1NC[C@H]1F>>C=NC(C#N)CF  -5.0 ± 0.5
C#CC[C@@H]1OCC[C@H](C)O1>>C#C/C=C/OC(C)CCO  15.8 ± 0.4
C#CC[C@@H]1OCC[C@H](C)O1>>C#C/C=C\OCCC(C)O  16.9 ± 0.4
C#CC[C@@H]1OCC[C@H](C)O1>>C#C/C=C/OCCC(C)O  15.6 ± 0.4
C#CC[C@@H]1OCC[C@H](C)O1>>C#CCC=O.C=C.CC=O  43.8 ± 0.4
C#CC[C@@H]1OCC[C@H](C)O1>>C#CC[C@H](O)O[C@@H](C)C=C  14.4 ± 0.4
C#CC[C@@H]1OCC[C@H](C)O1>>C=C=CCCC(C)OC=O  -11.3 ± 0.4
CC/N=N\CF.C[C@@H]1C=C[C@@H]1Br>>C/C=N/N(CF)[C@H]1C[C@H](Br)[C@@H]1C  -40.5 ± 0.8
CC/N=N\CF.C[C@@H]1C=C[C@@H]1Br>>CCN(/N=C/F)[C@H]1C[C@H](Br)[C@@H]1C  -35.2 ± 0.8